[R]C=C=C with methanethiolate (addition): computed barriers for 7 substituents R (electronic energies, gas phase; relative to the pair in contact; lowest routes found)

R = isopropyl: C=C=CC(C)C.C[S-] → CSC/[C-]=C/C(C)C

barrier, reaction energy (kJ/mol)
trifluoromethyl: 32 ± 3, +13 ± 3
2-furyl: 47 ± 3, +34 ± 3
methoxy: 59 ± 2, +48 ± 2
methylsulfinyl: 65 ± 2, +44 ± 2
H: 67 ± 1, +64 ± 1
methoxycarbonyl: 90 ± 3, +33 ± 3
isopropyl: 92 ± 2, +59 ± 2